Calculated reactions, lowest barriers found (gas phase, electronic energies; products apart; ±0.6 kcal/mol)

{"reactant": "N[C@]12CC=C[C@H]1N=NS2", "reactions_kcal_mol": [{"product": "C1=Cc2nnsc2C1.N", "barrier": 52.4, "reaction_energy": 0.3, "type": "loss of ammonia"}, {"product": "N[C@]12C=C[C@@H]3[C@H]1N3NS2", "barrier": 63.2, "reaction_energy": 36.1}, {"product": "NC12CC=C[C-]1[NH+]=NS2", "barrier": 64.8, "reaction_energy": 24.3, "type": "[1,2] hydrogen shift"}, {"product": "NC1CC=C/C1=N/N=S", "barrier": 71.5, "reaction_energy": 27.2}, {"product": "C/C=C\\C1N=NSC1=N", "barrier": 102.8, "reaction_energy": 14.3}]}